Easiest reactions found, calculated (gas phase, no zero-point energy; products apart; ±0.8 kcal/mol)

Reactions of COC1C=C1C#CCN(C)C

| product | reaction energy (kcal/mol) | barrier (kcal/mol) | kind |
|---|---|---|---|
| C=O.CN(C)CC#CC1=CC1 | 14.1 | 47.3 | loss of formaldehyde |